Computed reactions, easiest found (electronic energies, gas phase; relative to separate molecules; products apart, ions in contact; closed-shell steps only; from a machine-learned potential)

C[C@]1(Cl)S[C@@H]1N.S=NC#CS
1. C[C@]1(Cl)S[C@@H]1NSN=C=CS; barrier 54 ± 9 kJ/mol, ΔE -159 ± 9 kJ/mol  (addition)
2. C[C@]1(Cl)S[C@@H]1NSNC#CS; barrier 96 ± 9 kJ/mol, ΔE -118 ± 9 kJ/mol  (addition)
CNC1=C(C(=N)O)CC1
1. C/N=C1\CC\C1=C(\N)O; barrier 74 ± 3 kJ/mol, ΔE +21 ± 3 kJ/mol  ([1,5] hydrogen shift)
2. CNC1=C(C(N)=O)CC1; barrier 135 ± 3 kJ/mol, ΔE -50 ± 3 kJ/mol  ([1,3] hydrogen shift)
3. C/N=C1\CCC1C(=N)O; barrier 251 ± 3 kJ/mol, ΔE +1 ± 3 kJ/mol
4. CNC1=C(C#N)CC1.O; barrier 278 ± 3 kJ/mol, ΔE +39 ± 3 kJ/mol  (loss of water)
C/C(N)=C1\SC[C@H](S)[C@H]1O
1. C/C(N)=C1\SCC(S)C1=O.[H][H]; barrier 224 ± 3 kJ/mol, ΔE +53 ± 3 kJ/mol  (loss of hydrogen)
2. CC(=N)[C@@H]1SC[C@H](S)[C@H]1O; barrier 229 ± 3 kJ/mol, ΔE -10 ± 3 kJ/mol
C/N=C/C[O+](C)COC
1. C/N=C/C[O+](C)C.C=O; barrier 242 ± 3 kJ/mol, ΔE +27 ± 3 kJ/mol  (loss of formaldehyde)
C=C(CN)[C@H]1N=N[Si@@H]1C
1. C=C(/C=[SiH]/C)CN.N#N; barrier 70 ± 9 kJ/mol, ΔE -106 ± 3 kJ/mol  (retro-[2+2] cycloaddition)
2. C=C1[CH-][SiH](C)[NH2+]C1.N#N; barrier 82 ± 3 kJ/mol, ΔE -144 ± 3 kJ/mol  (loss of nitrogen)
C/C(O)=C(/O)F.O[C@@]1(F)[C@H]2C[C@H]21
1. C[C@H](O)[C@](O)(F)O[C@@]1(F)[C@H]2C[C@H]21; barrier 142 ± 4 kJ/mol, ΔE -125 ± 4 kJ/mol  (addition)
C=C=NC(=C=C)CCCl
1. N#CCCC#CCCCl; barrier 93 ± 3 kJ/mol, ΔE -131 ± 3 kJ/mol  ([3,3] sigmatropic shift)
2. C#C/C(CCCl)=N\C=C; barrier 173 ± 3 kJ/mol, ΔE -37 ± 3 kJ/mol  ([1,5] hydrogen shift)
3. C#C/N=C(\C=C)CCCl; barrier 207 ± 3 kJ/mol, ΔE -27 ± 3 kJ/mol  ([1,5] hydrogen shift)
4. C#CC1(CCCl)N=C1C; barrier 250 ± 3 kJ/mol, ΔE +17 ± 3 kJ/mol
C#CC1=CCC1.C/C=C(\N)OC
1. COC(=N)C(C)/C=C/C1=CCC1; barrier 110 ± 4 kJ/mol, ΔE -212 ± 4 kJ/mol  (addition)
2. C=C(C1=CCC1)C(C)C(=N)OC; barrier 126 ± 4 kJ/mol, ΔE -212 ± 4 kJ/mol  (addition)
3. C=CC(N)(OC)C(=C)C1=CCC1; barrier 161 ± 4 kJ/mol, ΔE -136 ± 4 kJ/mol  (addition)
N=C[C@H](CO)[C@H](O)Br
1. Br.N=CC(C=O)CO; barrier 153 ± 2 kJ/mol, ΔE +58 ± 2 kJ/mol  (loss of hydrogen bromide)
2. Br.N=C/C(=C\O)CO; barrier 167 ± 2 kJ/mol, ΔE +41 ± 2 kJ/mol  (loss of hydrogen bromide)
3. N[C@@H]1OC[C@@H]1[C@H](O)Br; barrier 236 ± 2 kJ/mol, ΔE +29 ± 2 kJ/mol
4. N/C=C(\CO)C(O)Br; barrier 293 ± 2 kJ/mol, ΔE +11 ± 2 kJ/mol  ([1,3] hydrogen shift)
5. C=O.N=CCC(O)Br; barrier 416 ± 2 kJ/mol, ΔE +95 ± 2 kJ/mol  (loss of formaldehyde)
6. C#N.OCCC(O)Br; barrier 454 ± 9 kJ/mol, ΔE +39 ± 2 kJ/mol  (loss of hydrogen cyanide)
C#CC(=O)C(C)(N)O
1. C#CC(=O)C(C)=O.N; barrier 165 ± 2 kJ/mol, ΔE +54 ± 2 kJ/mol  (loss of ammonia)
2. C=C=C=O.CC(=N)O; barrier 202 ± 2 kJ/mol, ΔE +59 ± 2 kJ/mol
3. C=C(N)O.C=C=C=O; barrier 242 ± 2 kJ/mol, ΔE +114 ± 2 kJ/mol
4. C#CC(=O)C(C)=N.O; barrier 246 ± 2 kJ/mol, ΔE +55 ± 2 kJ/mol  (loss of water)
5. C#CC(=O)C(=C)N.O; barrier 290 ± 2 kJ/mol, ΔE +52 ± 2 kJ/mol  (loss of water)
6. NC1(O)CC=CC1=O; barrier 324 ± 2 kJ/mol, ΔE -153 ± 2 kJ/mol
7. CC1(O)NC=CC1=O; barrier 360 ± 2 kJ/mol, ΔE -152 ± 2 kJ/mol
C=CN1CC1N.O=CC1CPC1
1. C[C@H](OC=C1CPC1)N1C[C@H]1N; barrier 160 ± 4 kJ/mol, ΔE -48 ± 4 kJ/mol  (addition)
2. NC1CN1CCP1CC(C=O)C1; barrier 188 ± 4 kJ/mol, ΔE -110 ± 4 kJ/mol  (addition)
3. NC1CN1CCOC=C1CPC1; barrier 199 ± 4 kJ/mol, ΔE -16 ± 4 kJ/mol  (addition)
CPCN(C)SC(C)O
1. CC=O.CPC[NH+](C)[S-]; barrier 70 ± 3 kJ/mol, ΔE +105 ± 3 kJ/mol  (loss of acetaldehyde)
2. C=PC.CNSC(C)O; barrier 217 ± 3 kJ/mol, ΔE +79 ± 3 kJ/mol
3. C=[PH](C)N(C)SC(C)O; barrier 298 ± 3 kJ/mol, ΔE +56 ± 3 kJ/mol  ([1,2] shift of a group)